Calculated reactions (gas phase, electronic energies; closed-shell steps only; ±3 kJ/mol)

Reactant: CB1NCS[C@@H](P)[C@]1(C)CF
Product: CB(NCS)C(C)(C=P)CF
Barrier: 255 kJ/mol

Reactant: CB1NCS[C@@H](P)[C@]1(C)CF
Product: CBNCS/C(P)=C(\C)CF
Barrier: 261 kJ/mol

Reactant: CB1NCS[C@@H](P)[C@]1(C)CF
Product: C=NB(C)[C@@](C)(CF)[C@H](P)S
Barrier: 324 kJ/mol

Reactant: CB1NCS[C@@H](P)[C@]1(C)CF
Product: CB1NCS[C@H]([C@H](C)CF)P1
Barrier: 343 kJ/mol

Reactant: CB1NCS[C@@H](P)[C@]1(C)CF
Product: CB(NCSC=P)C(C)CF
Barrier: 362 kJ/mol

Reactant: CB1NCS[C@@H](P)[C@]1(C)CF
Product: C=NB(C)C(C)(C=S)CF.P
Barrier: 383 kJ/mol